Computed reactant, transition state and product (gas phase, no zero-point energy; machine-learned potential, ±0.5 kcal/mol)

COC/C=C\C=O.[OH-] → COC/[C-]=C\C=O.O (hydrogen transfer between molecules)

Reactant (Å):
C 1.01 -0.19 0.10
C 0.96 -1.36 -0.56
C 0.08 -1.68 -1.68
O 0.09 -2.77 -2.24
C 0.20 1.06 -0.08
O -1.04 0.94 -0.77
C -2.03 0.37 0.06
H 1.71 -0.03 0.93
H 1.62 -2.16 -0.26
H -0.59 -0.89 -2.02
H 0.08 1.47 0.93
H 0.80 1.78 -0.64
H -2.94 0.29 -0.53
H -2.21 1.00 0.93
H -1.74 -0.62 0.40
O 1.62 1.26 2.40
H 2.04 1.60 3.19

Transition state (Å), 5 kcal/mol above it:
C 0.92 0.08 0.21
C 0.91 -1.15 -0.34
C 0.07 -1.65 -1.42
O 0.14 -2.79 -1.87
C 0.02 1.22 -0.13
O -1.20 1.04 -0.88
C -2.18 0.42 -0.08
H 1.76 0.43 1.23
H 1.63 -1.89 0.01
H -0.64 -0.94 -1.85
H -0.24 1.73 0.80
H 0.61 1.94 -0.72
H -3.08 0.32 -0.69
H -2.41 1.02 0.80
H -1.86 -0.57 0.26
O 2.43 0.84 2.20
H 2.80 0.06 2.62

Product (Å), at 2 kcal/mol:
C 0.89 0.12 0.20
C 0.88 -1.14 -0.33
C 0.01 -1.68 -1.36
O 0.08 -2.84 -1.79
C -0.04 1.22 -0.15
O -1.26 1.03 -0.94
C -2.26 0.42 -0.17
H 2.12 0.60 1.49
H 1.62 -1.86 -0.00
H -0.74 -1.00 -1.79
H -0.35 1.71 0.78
H 0.53 1.96 -0.72
H -3.15 0.33 -0.79
H -2.50 1.02 0.72
H -1.96 -0.58 0.17
O 2.78 0.81 2.24
H 3.03 -0.05 2.56

Bond lengths, start to saddle to product (Å; atoms in order): C1–H8 1.09, 1.36, 1.85; H8–O16 1.96, 1.25, 1.01


O=C/C=C/[N+](=O)[O-].[Br-] → O=C/C=C/Br.O=N[O-] (substitution at carbon)

Reactant (Å):
C 0.11 0.05 -0.61
C -0.25 -0.61 0.49
C -0.23 0.06 1.81
O -0.55 -0.54 2.82
N 0.07 -0.64 -1.90
O -0.30 -1.81 -1.94
O 0.41 0.02 -2.87
H 0.43 1.09 -0.65
H -0.57 -1.64 0.45
H 0.09 1.12 1.81
Br 0.85 3.28 0.49

Transition state (Å), 29 kcal/mol above it:
C 0.07 0.87 0.07
C -0.50 0.01 0.97
C 0.29 -1.07 1.49
O -0.08 -1.92 2.29
N 0.01 0.18 -1.93
O -0.80 -0.67 -2.28
O 0.94 0.54 -2.67
H 1.13 0.93 -0.09
H -1.54 0.08 1.23
H 1.33 -1.09 1.11
Br -0.80 2.53 -0.27

Product (Å), at 19 kcal/mol:
C -0.85 0.90 -0.04
C -1.19 0.08 0.95
C -0.48 -1.21 1.07
O -0.75 -2.03 1.93
N 2.15 0.54 -1.44
O 1.31 -0.39 -1.64
O 3.30 0.35 -1.87
H -0.07 0.66 -0.78
H -1.96 0.30 1.68
H 0.30 -1.38 0.31
Br -1.71 2.56 -0.27

Changing bonds at start, saddle and product (Å; atoms numbered as listed): C1–N5 1.46, 2.11, 3.33; C1–Br11 3.50, 1.91, 1.89